Computed reactions and their energies (gas phase, no zero-point energy; products apart)

From CS(=O)CSSCc1ccc(C#N)cc1
→ C[S+](O)[CH-]SSCc1ccc(C#N)cc1: ΔE = +26.1 ± 1.1 kcal/mol  ([1,3] hydrogen shift)
→ [CH2-][S+](O)CSSCc1ccc(C#N)cc1: ΔE = +33.7 ± 1.1 kcal/mol  ([1,3] hydrogen shift)
→ CS(=O)C1SSCC2=CC1C(C#N)=CC2: ΔE = +38.2 ± 1.1 kcal/mol

From CC(=O)C(=C=C=C=O)CN
→ C=N.CC(=O)C#CC=C=O: ΔE = +23.2 ± 0.7 kcal/mol
→ C=N.CC(O)=C=C=C=C=O: ΔE = +44.2 ± 0.7 kcal/mol
→ CC(=O)/C(C#CC=O)=C\N: ΔE = -18.3 ± 0.7 kcal/mol  ([1,5] hydrogen shift)
→ CC(=O)/C(=C\N)C1=CC1=O: ΔE = -15.1 ± 0.7 kcal/mol
→ CC(=O)C1C#CC(=O)NC1: ΔE = +6.6 ± 0.7 kcal/mol
→ CC(=O)C1(C#CC=O)CN1: ΔE = +11.5 ± 0.7 kcal/mol
→ C=C(O)C(=C=C=C=O)CN: ΔE = +14.2 ± 0.7 kcal/mol  ([1,3] hydrogen shift)

From COCC#CC1CC1
→ C=C=CC1CC1.C=O: ΔE = +9.2 ± 0.3 kcal/mol  (loss of formaldehyde)
→ C/C=C/C#CCOC: ΔE = -9.6 ± 0.3 kcal/mol
→ C=CCC#CCOC: ΔE = -5.0 ± 0.3 kcal/mol
→ C=C(C)C#CCOC: ΔE = -9.7 ± 0.3 kcal/mol
→ COC1=C(C2CC2)C1: ΔE = +15.4 ± 0.3 kcal/mol
→ COC/C=C1/[C@H]2C[C@@H]12: ΔE = +12.0 ± 0.3 kcal/mol